Easiest reactions found, calculated (gas phase, no zero-point energy; products apart; closed-shell steps only; machine-learned potential)

From CC(C)(O)[C@H]1C[C@@H]1F
  C=C(C)[C@H]1C[C@@H]1F.O   reaction energy 64 ± 2 kJ/mol, Ea = 288 ± 2 kJ/mol  (loss of water)
  CC(C)(O)C/C=C/F   reaction energy -31 ± 2 kJ/mol, Ea = 312 ± 9 kJ/mol
  CC(C)=C1CC1F.O   reaction energy 103 ± 2 kJ/mol, Ea = 313 ± 2 kJ/mol  (loss of water)
  C/C(=C/F)C(C)(C)O   reaction energy -29 ± 2 kJ/mol, Ea = 319 ± 9 kJ/mol
  CC(C)=CC(F)CO   reaction energy -31 ± 2 kJ/mol, Ea = 337 ± 2 kJ/mol
  CC(C)(O)C1C=C1.F   reaction energy 153 ± 2 kJ/mol, Ea = 338 ± 2 kJ/mol  (loss of hydrogen fluoride)
  C.CC(=O)[C@H]1C[C@@H]1F   reaction energy 25 ± 2 kJ/mol, Ea = 355 ± 2 kJ/mol  (loss of methane)
  CC(C)=O.FC1CC1   reaction energy 51 ± 2 kJ/mol, Ea = 356 ± 2 kJ/mol  (loss of acetone)